[1,3] hydrogen shift: 15 computed examples (gas phase, electronic energies; closed-shell steps only; machine-learned potential)

(reaction energy, barrier; kJ/mol)
C=C(C)SOS → C=C(C)[SH+]O[S-]: 163 ± 2, 166 ± 2
CNC(=S)P(C)O → C/N=C(/S)P(C)O: 78 ± 2, 187 ± 2
CNC(=S)C=O → C/N=C(/S)C=O: 87 ± 2, 197 ± 2
CCN1C(=S)SNCC1N=O → CCN1C(=S)S[NH+]=CC1N[O-]: 123 ± 3, 201 ± 3
N[C@H]1NC(=S)[C@H]2CCCP12 → [NH3+][C@H]1N=C([S-])[C@H]2CCCP12: 149 ± 3, 206 ± 3
C=C(F)[C@H]1C=C[C@H](N)[Si@H]1O → C=C(F)[C@H]1C=C[C@H]([NH3+])[Si-]1O: 182 ± 3, 235 ± 3
C=C(O)C(C)(N=O)[SiH2]C → C[SiH2]C(C)(N=O)C(C)=O: -56 ± 3, 236 ± 3
CC(=S)[C@H]1O[C@H]([SiH3])C(Cl)(Cl)S1 → C=C(S)[C@H]1O[C@H]([SiH3])C(Cl)(Cl)S1: 13 ± 3, 248 ± 3
NC1=CCOCO1 → N=C1CCOCO1: -25 ± 2, 252 ± 2
ClC1=C(/N=N/CBr)C1 → ClC1=C(N/N=C/Br)C1: -33 ± 2, 259 ± 3
N=NCC1(Br)CCC1 → N/N=C/C1(Br)CCC1: -24 ± 2, 271 ± 2
CC(C)C/C(=C/O)CO → CC(C)CC(C=O)CO: -29 ± 2, 279 ± 2
CC(C)C(=N)CCCl → CC(C)/C(N)=C/CCl: 5 ± 2, 294 ± 2
CCN(CCBr)C1(O)CC1 → CC[NH+](CCBr)C1(O)[CH-]C1: 279 ± 3, 301 ± 3
CO/C=C1\CC(Br)=C1C → COCC1=CC(Br)=C1C: 157 ± 3, 377 ± 3